Loss of chloromethane, calculated (gas phase, no zero-point energy; products apart; closed-shell steps only; from a machine-learned potential)

(reaction energy, barrier; kJ/mol)
C/C=C/CC(Cl)OC → C/C=C/CC=O.CCl: +39 ± 2, 315 ± 2
CC(N)(C#CO)CCl → CC(=N)C#CO.CCl: +69 ± 2, 362 ± 2
C[C@@]1(NCCCl)C[C@H]1[SiH3] → C=N[C@]1(C)C[C@H]1[SiH3].CCl: +92 ± 3, 356 ± 9
COC(Cl)(C#N)CPC → CCl.CPCC(=O)C#N: +21 ± 3, 309 ± 3